Calculated reaction energies (gas phase, no zero-point energy; relative to separate molecules; from a machine-learned potential, ±0.5 kcal/mol)

{"reactant": "CC(C)C1CO1.Cl", "reactions_kcal_mol": [{"product": "CC(C)C(Cl)CO", "reaction_energy": -30.4}, {"product": "CC(C)C(O)CCl", "reaction_energy": -31.0}, {"product": "CC(C)COCCl", "reaction_energy": -21.9}]}